Loss of acetaldehyde: 9 computed examples (gas phase, no zero-point energy; products apart; closed-shell steps only; from a machine-learned potential, ±0.03 eV)

barrier, reaction energy in eV
C/N=C(/CC(C)O)C(=O)Br>>C=C(NC)C(=O)Br.CC=O  1.53  0.63
C/C(Br)=C(\S)N(N)C(C)O>>C/C(Br)=C(\S)NN.CC=O  1.95  0.54
CC(=O)ON1C=CC=CC1>>CC=O.[O-][n+]1ccccc1  1.99  0.27
CO[C@@]1(C)O[C@@H](C)C1=O>>CC=O.COC1(C)[C]O1  3.27  3.05
COC(C)NCO>>CC=O.CNCO  3.33  0.45
CC(O)C#CCNO>>C#CCNO.CC=O  3.41  0.66
C[C@@H](O)[C@](C)(CN)OC=O>>CC(CN)OC=O.CC=O  3.49  0.66
CC(C[SiH3])OCC#C[SiH3]>>C=C=C([SiH3])C[SiH3].CC=O  4.02  0.41
C/N=C(/CC(C)O)C(=O)Br>>C/N=C(/C)C(=O)Br.CC=O  4.05  0.73